Isomers by computed energy, kJ/mol (gas phase, electronic energies; best shapes found; ±3 kJ/mol)

isomer,energy
C=C1[C@H](O)[C@@H](C)C(=O)[C@@]1(N)Cl,0
C=C(C=O)C(N)(Cl)C(=O)CC,37
C=C(C=O)C(N)(Cl)/C(O)=C\C,77
C[C@]12[C@H](O)[C@@]1(C)C(=O)[C@@]2(N)Cl,92
C/C=C1/OC/C(=C\O)C1(N)Cl,92

---

isomer,energy
CC(C)(O)C(=S)OCO,0
CC1(C)OC1(S)OCO,106
CC(C)=C(OCO)SO,108